Calculated relative energies of isomers, kcal/mol (gas phase, electronic energies; best shapes found; ±0.6 kcal/mol)

CC/C(C=O)=C(/C)[SiH2]C  0
C=C=C(CC)CO[SiH2]C  0
CCC1=C([SiH2]C)COC1  1
C=C([SiH2]C)C(C=O)CC  3
C=C([SiH2]C)/C(=C/C)CO  12
C=C([SiH2]C)C1(CC)CO1  20
C=C1[Si@@H](C)[C@]1(CC)CO  30

---

C=C(C)C([SiH3])[SiH2]C  0
C[SiH2]C([SiH3])=C(C)C  1
C[Si@@H]1[C@H]([SiH3])C1(C)C  9

---

COC(N)C(=N)C(=N)N  0
CO/C(N)=C(\N)C(=N)N  2
COC1NC(N)(N)C1=N  22
COC(N)C(=[NH2+])C(=N)[NH-]  26
COC(N)C1=NC1(N)N  36

---

C=C/N=C(\[SiH3])C=C=O  0
O=C=CC1([SiH3])CC=N1  11
O=C1CC2([SiH3])C=CN12  12
O=C[C@@H]1[SiH2][C@@]12CC=N2  19